Partners for OCCC1=CC1: lowest calculated barriers found (electronic energies, gas phase; relative to separate molecules)

| partner | products | barrier (kJ/mol) | reaction energy (kJ/mol) |
|---|---|---|---|
| hydroxyborane | OBC1(CCO)CC1 | 31 ± 3 | -253 ± 2 |
| phosphaethene | CPC1C/C1=C/CO | 48 ± 2 | -186 ± 2 |
| methylamine | C[NH2+]C1(CCO)[CH-]C1 | 105 ± 3 | 86 ± 3 |
| 1-methoxybutadiene | CO[C@H]1C=CC[C@H]2C[C@]21CCO | 64 ± 2 | -264 ± 2 |
| methylenetrimethylphosphorane | CP(C)(C)(C)OCCC1=CC1 | 4 ± 3 | -89 ± 3 |
| formic acid | O=COC1(CCO)CC1 | 98 ± 2 | -159 ± 2 |
| methanethiol | CSC1(CCO)CC1 | 159 ± 3 | -198 ± 2 |
| ethanol | CCOC1(CCO)CC1 | 184 ± 2 | -168 ± 2 |
| furan | C=C(CCO)Cc1ccoc1 | 198 ± 2 | -228 ± 2 |
| hydrogen bromide | OCCC1(Br)CC1 | 77 ± 2 | -180 ± 2 |
| methyl vinyl ether | COCCC1C/C1=C\CO | 127 ± 2 | -139 ± 2 |
| vinyl alcohol | CC(O)OCCC1=CC1 | 202 ± 2 | -94 ± 2 |